Loss of hydrogen fluoride: 10 computed examples (gas phase, no zero-point energy; products apart, ions in contact; closed-shell steps only)

barrier, reaction energy in kcal/mol
FC(F)(F)C1C=CC=CC=C1 → F.FC(F)=C1C=CC=CC=C1: 74.4 ± 0.8, 27.4 ± 0.9
C=C(C)NC(=S)NCF → C=NC(=S)NC(=C)C.F: 51.4 ± 0.6, 18.7 ± 0.6
C/N=C(\F)C(C)(S)NN → C/N=C([S-])/C(C)=[NH+]/N.F: 41.9 ± 0.6, 10.1 ± 0.6
CCON(CC)C(C)(F)CC → C=C(CC)N(CC)OCC.F: 36.9 ± 0.8, 18.0 ± 0.8
CN(C)NC(=S)NCF → CN(C)NC1=NCS1.F: 53.3 ± 0.6, 30.3 ± 0.6
CC(CF)=C(C=O)C=O → C=C(C)C(=C=O)C=O.F: 82.1 ± 2.1, 4.7 ± 0.6
CC(=[OH+])/C(CC(F)(F)F)=N\O → CC(=[OH+])/C(C=C(F)F)=N\O.F: 73.7 ± 0.8, 22.6 ± 0.8
CS(=O)(=O)NC(=S)NC(F)(F)F → CS(=O)(=O)NC(=S)N=C(F)F.F: 66.6 ± 0.9, 28.0 ± 0.8
FC(F)NC(=S)NCCl → F.F/C=N\C(=S)NCCl: 62.1 ± 0.6, 22.2 ± 0.6
COC(=O)NC(=S)NC(F)(F)F → COC(=O)NC(=S)N=C(F)F.F: 65.3 ± 0.8, 29.9 ± 0.8